Calculated reaction energies (electronic energies, gas phase; closed-shell steps only; ±0.02 eV)

Start: C=CC(CO)Cc1ccc(N)cc1
→ C=CC(CO)CC1=CCC(=N)C=C1: reaction energy 1.23 eV


Start: C=C1CC[C@H]2C[C@@]12N
→ C=C1CCC(C)C1=N: reaction energy -0.56 eV
→ CC1=C(N)CC=CC1: reaction energy -0.63 eV
→ C=C1CCCCC1=N: reaction energy -0.64 eV
→ C=C1CCCC=C1N: reaction energy -0.66 eV
→ C=CCCC1CC1=N: reaction energy 1.27 eV